Calculated reaction path (electronic energies, gas phase; machine-learned potential, ±0.6 kcal/mol)

N=NCC1(Br)CCC1 → C=C(Br)CCC.N#N (loss of nitrogen)

Start (Å)
N 1.73 -2.32 0.09
N 1.25 -2.01 1.19
C 0.16 -1.02 1.26
C -0.29 -0.28 0.02
Br -1.27 -1.49 -1.18
C -1.14 0.99 0.24
C -0.38 1.66 -0.93
C 0.71 0.59 -0.79
H 1.27 -1.84 -0.70
H 0.51 -0.27 1.98
H -0.68 -1.53 1.73
H -0.87 1.45 1.19
H -2.22 0.89 0.17
H -0.93 1.55 -1.87
H -0.09 2.70 -0.80
H 1.51 0.91 -0.12
H 1.14 0.16 -1.69

Saddle point (Å), 44 kcal/mol above the start
N 1.84 -1.78 0.04
N 1.36 -1.98 1.09
C -0.25 -1.11 1.41
C -0.63 -0.40 0.25
Br -1.56 -1.50 -1.03
C -1.03 1.05 0.20
C -0.26 1.43 -1.06
C 0.91 0.49 -0.84
H 1.25 -0.97 -0.54
H -0.00 -0.51 2.27
H -0.76 -2.04 1.63
H -0.60 1.55 1.07
H -2.10 1.21 0.20
H -0.82 1.14 -1.94
H 0.02 2.48 -1.16
H 1.58 0.85 -0.07
H 1.47 0.23 -1.75

Product (Å), -65 kcal/mol from the start
N 2.70 -2.49 0.23
N 2.27 -2.69 1.22
C -0.75 -1.07 1.58
C -1.19 -0.47 0.48
Br -2.05 -1.51 -0.86
C -1.09 0.99 0.17
C -0.27 1.30 -1.08
C 1.14 0.74 -1.01
H 1.13 -0.35 -0.99
H -0.26 -0.48 2.34
H -0.86 -2.13 1.74
H -0.63 1.47 1.04
H -2.09 1.40 0.06
H -0.78 0.91 -1.96
H -0.24 2.39 -1.20
H 1.66 1.09 -0.12
H 1.73 1.05 -1.88

Bond lengths, start to saddle to product (Å; atoms in order): N1–H9 1.03, 1.16, 2.92; N2–C3 1.48, 1.86, 3.45; C4–C8 1.55, 2.09, 3.03; C8–H9 2.49, 1.53, 1.09


N=N[SiH2]C=O → N#N.OC=[SiH2] (loss of nitrogen)

Start (Å)
N -0.45 1.40 1.57
N -0.33 0.16 1.61
Si -0.07 -0.91 0.20
C 0.46 0.15 -1.29
O -0.18 1.18 -1.47
H -0.37 1.77 0.60
H 0.97 -1.88 0.59
H -1.35 -1.56 -0.09
H 1.33 -0.06 -1.94

Saddle point (Å), 9 kcal/mol above the start
N -0.41 1.39 1.27
N -0.16 0.26 1.49
Si -0.07 -1.07 0.08
C 0.47 0.16 -1.13
O -0.27 1.21 -1.14
H -0.41 1.61 0.08
H 0.84 -2.14 0.49
H -1.49 -1.45 0.06
H 1.52 0.28 -1.43

Product (Å), -26 kcal/mol from the start
N 0.03 1.47 3.05
N 0.36 0.42 3.08
Si -0.20 -1.23 -0.44
C 0.39 0.12 -1.37
O -0.26 1.23 -1.82
H -1.10 1.31 -1.35
H 0.83 -2.11 0.11
H -1.41 -1.02 0.37
H 1.36 0.05 -1.85

Changing bonds at start, saddle and product (Å; atoms numbered as listed): N1–H6 1.04, 1.21, 4.55; N2–Si3 1.79, 1.94, 3.93; O5–H6 2.17, 1.29, 0.96


O=C=C1CCCC1Cl → O=C(Cl)C1=CCCC1 ([1,3] shift of a group)

Start (Å)
O 3.20 -1.10 -0.98
C 2.16 -0.72 -0.62
C 1.00 -0.29 -0.20
C 0.56 1.16 -0.15
C -0.96 1.03 -0.25
C -1.26 -0.22 0.57
C -0.14 -1.20 0.20
Cl 0.26 -2.30 1.57
H 0.83 1.62 0.81
H 1.00 1.77 -0.94
H -1.25 0.87 -1.30
H -1.49 1.90 0.12
H -1.17 0.00 1.63
H -2.24 -0.65 0.39
H -0.43 -1.87 -0.61

Saddle point (Å), 28 kcal/mol above the start
O 2.59 -0.36 2.18
C 1.69 -0.35 1.49
C 0.78 -0.34 0.46
C 0.86 0.59 -0.73
C -0.45 0.25 -1.45
C -1.41 -0.22 -0.35
C -0.51 -0.75 0.71
Cl -0.45 0.52 2.98
H 0.88 1.63 -0.39
H 1.74 0.42 -1.36
H -0.28 -0.56 -2.15
H -0.84 1.11 -2.01
H -1.96 0.62 0.10
H -2.15 -0.95 -0.68
H -0.80 -1.44 1.48

Product (Å), -16 kcal/mol from the start
O 2.55 0.43 1.71
C 1.48 -0.08 1.77
C 0.47 -0.05 0.70
C 0.77 0.62 -0.62
C -0.41 0.15 -1.49
C -1.53 -0.22 -0.50
C -0.78 -0.51 0.77
Cl 0.99 -0.97 3.24
H 0.78 1.71 -0.48
H 1.74 0.34 -1.02
H -0.11 -0.74 -2.04
H -0.72 0.90 -2.22
H -2.22 0.61 -0.34
H -2.13 -1.06 -0.84
H -1.22 -0.99 1.63

Changing bonds at start, saddle and product (Å; atoms numbered as listed): C7–Cl8 1.80, 2.60, 3.08; C2–Cl8 3.30, 2.75, 1.79